Hydrogen shift, carried by another molecule, calculated barrier (gas phase, no zero-point energy; relative to separate molecules; closed-shell steps only; from a machine-learned potential, ±0.8 kcal/mol)

(barrier; kcal/mol)
C[C@H](N)[C@H]1CO1.OC#CS → C[C@H](N)[C@H]1CO1.OC=C=S: 31.7
Nc1cc(=O)so1.OCC[SiH3] → N=C1CC(=O)SO1.OCC[SiH3]: 40.8
CC1=C(Cl)P1C.S=C1NOCO1 → CC1=C(Cl)P1C.SC1=NOCO1: 49.1
C#CP(C)C=N.CCCN=C=N → C#CP(C)C=N.CCCNC#N: 24.8